Loss of hydrogen fluoride: 16 computed examples (electronic energies, gas phase; products apart; closed-shell steps only; ±0.6 kcal/mol)

(reaction energy; kcal/mol)
- CCCC(=O)P(C)F → C=PC(=O)CCC.F: 41.0
- CCC(C)(F)CC=N → C=C(CC)CC=N.F: 18.2
- CC1=CS[C@H]1[C@@H](C)F → C=CC1SC=C1C.F: 15.3
- CCC(C)(F)CC=N → C/C=C(/C)CC=N.F: 16.7
- CC[C@]1(F)CCO[C@@H]1C → CCC1=C(C)OCC1.F: 11.0
- CN1C(F)CC1(C)C → CN1C=CC1(C)C.F: 25.7
- NC[C@H]1O[C@H]1OF → C1NO[C@@H]2O[C@H]12.F: -42.1
- CSC(N)(F)Br → CSC(=N)Br.F: 4.8
- NC[C@H]1O[C@H]1OF → F.N/C=C/OC=O: -93.0
- OCC(F)C(O)=S → F.O/C=C/C(O)=S: 1.7
- C[C@]1(Cl)CN[C@H]2CC[C@]21F → C[C@]1(Cl)CN[C@H]2CC=C21.F: 33.5
- C=C1P[C@](C)(F)[C@@]1(C)F → C=C1PC(C)(F)C1=C.F: 17.6
- NCC(F)CC(F)=S → F.NC/C=C/C(F)=S: 11.6
- CC[C@](Cl)(/C(O)=C\F)[C@H](N)F → CCC(Cl)(C=N)/C(O)=C\F.F: 16.9
- C=C([C@@H](C)N)[C@H](O)F → C=C(C=O)C(C)N.F: 9.1
- NC1(F)CC(=O)CO1 → F.N=C1CC(=O)CO1: 12.9